Easiest reactions found, calculated (electronic energies, gas phase; reactants and products apart; closed-shell steps only)

reaction, barrier, reaction energy (kJ/mol)
N#C[C@]12ON[C@H]1[C@@]2(Cl)NO >> N#CC1=C(NO)C(Cl)NO1  58 ± 3  -163 ± 3
N#C[C@]12ON[C@H]1[C@@]2(Cl)NO >> Cl.N#C[C@]12ON[C@H]1/C2=[NH+]\[O-]  139 ± 3  +147 ± 3
N#C[C@]12ON[C@H]1[C@@]2(Cl)NO >> N=C=C1ONC1/C(Cl)=N/O  194 ± 3  +3 ± 3
CCSSC#N.O=C1[C@@H]2N=N[C@H]12 >> CCSSC1=NC(=O)C2C=NN12  52 ± 4  -290 ± 4
CCSSC#N.O=C1[C@@H]2N=N[C@H]12 >> CCSSC1=NN2N=CC2C1=O  98 ± 4  -194 ± 4
CCSSC#N.O=C1[C@@H]2N=N[C@H]12 >> CCSSC(=N)OC1=C=NN=C1  172 ± 4  +7 ± 4
CC1=C([SiH3])P1.CNOC(C)=O >> CN[C@]1([SiH3])P[C@]1(C)OC(C)=O  171 ± 3  -230 ± 3
CC1=CCC(O)C(F)=C1 >> CC1=C[C@H](F)[C@H](O)C=C1  180 ± 3  +1 ± 3
CC1=CCC(O)C(F)=C1 >> CC1=CC(F)=C(O)CC1  189 ± 3  -14 ± 3
CC1=CCC(O)C(F)=C1 >> C=C/C(C)=C\C(F)=C\O  192 ± 3  +72 ± 3
CC1=CCC(O)C(F)=C1 >> C=C/C(C)=C\C(F)=C/O  219 ± 3  +89 ± 3
CC1=CCC(O)C(F)=C1 >> CC1=C[C@]2(F)O[C@@H]2CC1  222 ± 3  +28 ± 3
CC1=CCC(O)C(F)=C1 >> CC1=CC(F)=CCC1O  263 ± 3  -4 ± 3
CC1=CCC(O)C(F)=C1 >> CC1=C[C@H](F)[C@@]2(O)C[C@@H]12  274 ± 3  +45 ± 3
CC1=CCC(O)C(F)=C1 >> CC1=CC[C@H]2O[C@@]2(F)C1  292 ± 3  +19 ± 3
CC1=CCC(O)C(F)=C1 >> C=C/C(C)=C\C(F)C=O  307 ± 9  +67 ± 3
CC1=CCC(O)C(F)=C1 >> CC(=C/CC=O)/C=C/F  375 ± 3  +59 ± 3